Calculated reaction path (gas phase, no zero-point energy; ±0.7 kcal/mol)

CO/C(C)=C(Cl)\C=N/O → COC(C)/C(Cl)=C\N=O ([1,5] hydrogen shift)

Reactant (Å):
C 0.939 -1.752 0.508
O 0.822 -0.337 0.374
C -0.461 0.153 0.348
C -1.327 -0.174 1.517
C -0.789 0.920 -0.704
Cl -2.385 1.605 -0.781
C 0.009 1.254 -1.896
N 1.234 1.611 -2.033
O 2.036 1.665 -0.919
H 0.433 -2.250 -0.319
H 0.522 -2.089 1.456
H 2.000 -1.972 0.476
H -1.773 -1.164 1.417
H -2.131 0.548 1.614
H -0.724 -0.163 2.424
H -0.549 1.293 -2.823
H 1.699 1.029 -0.267

Transition state (Å), 38.2 kcal/mol above it:
C 0.557 -1.967 0.176
O 1.022 -0.633 0.317
C -0.023 0.305 0.398
C -0.796 0.280 1.690
C -0.672 0.555 -0.843
Cl -2.367 0.878 -0.888
C 0.096 0.975 -1.948
N 1.155 1.763 -1.712
O 1.704 1.814 -0.573
H -0.088 -2.064 -0.700
H 0.016 -2.299 1.063
H 1.441 -2.585 0.045
H -1.469 -0.576 1.738
H -1.393 1.181 1.800
H -0.092 0.217 2.516
H -0.294 1.031 -2.950
H 0.762 1.305 0.266

Product (Å), at 19.9 kcal/mol:
C 0.353 -2.000 0.246
O 1.012 -0.775 0.503
C 0.193 0.379 0.508
C -0.757 0.421 1.691
C -0.494 0.584 -0.829
Cl -2.113 -0.015 -0.990
C 0.009 1.223 -1.900
N 1.253 1.929 -1.956
O 2.132 1.531 -1.215
H -0.056 -2.034 -0.767
H -0.449 -2.196 0.959
H 1.110 -2.772 0.345
H -1.490 -0.379 1.668
H -1.294 1.369 1.709
H -0.168 0.336 2.602
H -0.590 1.380 -2.785
H 0.905 1.197 0.602

Bond lengths, start to saddle to product (Å; atoms in order): O9–H17 0.97, 1.36, 2.22; C3–H17 2.41, 1.28, 1.09


C=C(N)C(=C)/C(C)=C\S → C=C(N)/C(C)=C(\C)C=S ([1,5] hydrogen shift)

Reactant (Å):
C 0.220 -0.635 -2.495
C -0.317 -0.573 -1.267
N -1.680 -0.702 -1.007
C 0.518 -0.401 -0.051
C 1.623 -1.129 0.150
C 0.069 0.638 0.908
C 0.056 2.048 0.384
C -0.346 0.368 2.155
S -0.483 -1.175 2.973
H -0.397 -0.775 -3.372
H 1.285 -0.538 -2.623
H -2.288 -0.478 -1.775
H -1.985 -0.296 -0.137
H 2.239 -0.967 1.024
H 1.918 -1.891 -0.556
H -0.573 2.122 -0.506
H 1.060 2.355 0.090
H -0.319 2.743 1.132
H -0.673 1.182 2.790
H -0.030 -1.929 1.964

Transition state (Å), 24.3 kcal/mol above it:
C 0.501 -0.658 -2.426
C -0.227 -0.441 -1.318
N -1.612 -0.313 -1.319
C 0.433 -0.392 0.009
C 1.189 -1.502 0.421
C 0.085 0.638 0.929
C -0.282 2.018 0.443
C -0.115 0.319 2.263
S 0.227 -1.115 3.098
H 0.044 -0.690 -3.405
H 1.569 -0.785 -2.353
H -2.029 0.012 -2.173
H -2.011 0.100 -0.494
H 2.091 -1.315 0.995
H 1.245 -2.338 -0.262
H -0.814 1.999 -0.507
H 0.624 2.605 0.286
H -0.894 2.541 1.175
H -0.690 1.044 2.831
H 0.567 -1.762 1.585

Product (Å), at 1.3 kcal/mol:
C 0.533 0.292 -2.181
C -0.245 -0.361 -1.308
N -1.357 -1.124 -1.681
C 0.102 -0.486 0.132
C 0.402 -1.895 0.562
C 0.141 0.607 0.941
C -0.188 2.000 0.456
C 0.515 0.586 2.352
S 0.823 -0.641 3.382
H 0.295 0.319 -3.236
H 1.433 0.781 -1.846
H -1.677 -0.950 -2.620
H -2.116 -1.092 -1.021
H 1.381 -1.949 1.037
H 0.375 -2.553 -0.303
H -0.634 1.996 -0.532
H 0.714 2.613 0.415
H -0.873 2.484 1.153
H 0.582 1.590 2.771
H -0.307 -2.253 1.308

Bond lengths, start to saddle to product (Å; atoms in order): S9–H20 1.34, 1.68, 2.86; C5–H20 2.58, 1.35, 1.09